Computed reactions, easiest found (gas phase, no zero-point energy; products apart; closed-shell steps only; from a machine-learned potential)

reaction, barrier, reaction energy (eV)
CC(=O)OCCOS(=O)(=O)O>>CC(=O)OCCO.O=S(=O)=O  1.65 ± 0.03  +1.15 ± 0.03
CC(=O)OCCOS(=O)(=O)O>>C=COC(C)=O.O=S(=O)(O)O  2.09 ± 0.04  +0.68 ± 0.03
CC(=O)OCCOS(=O)(=O)O>>C=COS(=O)(=O)O.CC(=O)O  2.44 ± 0.03  +0.69 ± 0.03
CC(=O)OCCOS(=O)(=O)O>>CC12OCCOS(=O)(O)(O1)O2  2.53 ± 0.03  +2.34 ± 0.03
CC/C(CO)=C(/C)CN>>C=C(C)/C(=C/C)CO.N  2.64 ± 0.03  +0.42 ± 0.03
CC/C(CO)=C(/C)CN>>C=C(CC)C(=C)CN.O  2.87 ± 0.03  +0.33 ± 0.03
CC/C(CO)=C(/C)CN>>CC[C@@]1([C@H](C)CN)CO1  3.00 ± 0.03  +0.31 ± 0.03
CC/C(CO)=C(/C)CN>>C=C(C)C(N)(CC)CO  3.14 ± 0.09  -0.19 ± 0.03
CC/C(CO)=C(/C)CN>>C=C(C)/C(=C\C)CO.N  3.27 ± 0.09  +0.45 ± 0.03
CC/C(CO)=C(/C)CN>>C.C=C(CO)/C(C)=C/N  3.51 ± 0.03  +0.40 ± 0.03
CC/C(CO)=C(/C)CN>>C=C(CC)/C(C)=C\N.O  3.60 ± 0.03  +0.11 ± 0.03
CCSC(C)(CC)C(=N)N>>CC=S.CCC(C)=C(N)N  1.99 ± 0.03  +1.39 ± 0.03
CCSC(C)(CC)C(=N)N>>C=C.CCSC(C)=C(N)N  2.82 ± 0.03  +1.40 ± 0.03
CCSC(C)(CC)C(=N)N>>CCNC(=[NH2+])C(C)([S-])CC  3.35 ± 0.03  +0.57 ± 0.03
CCSC(C)(CC)C(=N)N>>CCSC(C)CC.N=C=N  4.28 ± 0.03  +1.05 ± 0.03
CCSC(C)(CC)C(=N)N>>CCSC(C)CC.N#CN  4.52 ± 0.03  +0.90 ± 0.03